Easiest calculated reactions found for NC/C=C/CCl, by partner (electronic energies, gas phase; relative to the pair in contact; products in contact; ±2 kJ/mol)

barrier and reaction energy in kJ/mol
methoxide → C=C=CCN.CO.[Cl-]   13   -110
acetylium → CC(=O)Cl.[CH2+]/C=C/CN   18   2
methanethiolate → C=CC(CN)SC.[Cl-]   52   -120
bromide → NC/C=C/CBr.[Cl-]   81   45
chloride → C=CC(Cl)CN.[Cl-]   94   4